Lowest calculated barriers found (gas phase, no zero-point energy; products apart; machine-learned potential)

reaction, barrier, reaction energy (kJ/mol)
C[C@@H](O)[C@@H](N)ONS>>C[C@@H](O)[C@@H](N)O.N=S,167 ± 2,-8 ± 9
C[C@@H](O)[C@@H](N)ONS>>CC(O)C=N.ONS,262 ± 2,79 ± 2
C[C@@H](O)[C@@H](N)ONS>>C/C=C(\N)ONS.O,335 ± 2,63 ± 2
[SiH3][C@@H]1O[C@@H]2C[C@H]12>>O=CC/C=C\[SiH3],143 ± 9,-150 ± 2
[SiH3][C@@H]1O[C@@H]2C[C@H]12>>O[C@@H]1C[C@@H]1C=[SiH2],259 ± 2,-5 ± 2
C/C=C(/CC(C)(C)C)C(=N)O>>C/C=C(/CC(C)(C)C)C(N)=O,140 ± 3,-46 ± 3
C/C=C(/CC(C)(C)C)C(=N)O>>C/C=C(\C#N)CC(C)(C)C.O,268 ± 3,24 ± 3
C/C=C(/CC(C)(C)C)C(=N)O>>C=CC(=C=N)CC(C)(C)C.O,296 ± 3,142 ± 3
C/C=C(/CC(C)(C)C)C(=N)O>>C/C=C/CC(C)(C)C.N#CO,435 ± 3,126 ± 3